Computed reactions, easiest found (electronic energies, gas phase; products apart; machine-learned potential)

reaction, barrier, reaction energy (kcal/mol)
N[Si](O)(C=S)CCF>>C=C.N[Si](O)(F)C=S,26 ± 1,-23 ± 1
N[Si](O)(C=S)CCF>>C=C[Si](N)(O)C=S.F,59 ± 1,+13 ± 1
N[Si](O)(C=S)CCF>>C=CF.N/[Si](O)=C\S,60 ± 1,+54 ± 1
N[Si](O)(C=S)CCF>>N[Si@]1(CCF)O[C@@H]1S,62 ± 1,+28 ± 1
N[Si](O)(C=S)CCF>>O[Si@]1(CCF)N[C@H]1S,64 ± 2,+28 ± 1
N[Si](O)(C=S)CCF>>C=[S+][Si](N)([O-])CCF,67 ± 1,+23 ± 1